Isomers, calculated energies in kcal/mol (gas phase, no zero-point energy; best shapes found)

isomer,energy
N#C/C=C\C(F)=C=S,0.0
FC1=CC=C=NC1=S,19.7 ± 0.6
FC12C=CC1=NC2=S,61.0 ± 0.6

---

isomer,energy
N#C/C=C(/N)N=C(C#N)C#N,0.0
N#CC1(C#N)N=C=CC(N)=N1,37.9 ± 0.8
N#CC1(C#N)N=C=CC(=N)N1,43.8 ± 0.8

---

isomer,energy
C=C(C(C)=O)C(C)CC,0.0
C=C(O)C(=C)C(C)CC,12.1 ± 0.4
C=C(O)[C@]1(C)C[C@H]1CC,18.7 ± 0.4
C=C(O)[C@]1(C)[C@@H](C)[C@H]1C,18.8 ± 0.4
CC[C@H](C)[C@@]1(C)CC1=O,24.1 ± 0.4

---

isomer,energy
CNC1(C)CO[SiH2]C1,0.0
CNC(C)(C=O)C[SiH3],34.5 ± 0.6
CN1[C@H](O)[C@]1(C)C[SiH3],52.4 ± 0.6

---

isomer,energy
C/N=C(\C=O)C(C)N,0.0
C=N/C(=C\O)C(C)N,0.8 ± 0.6
C=N[C@]1(CO)C[C@H]1N,15.4 ± 0.6

---

isomer,energy
C/C=C\C=C1CC1,0.0
C=CC1C/C1=C/C,2.3 ± 0.3
C=CC1CC12CC2,7.1 ± 0.3
C=CC1=C(CC)C1,10.8 ± 0.3
C/C=C/CC1=CC1,17.8 ± 0.3
C/C=C\CC1=CC1,18.7 ± 0.3

---

isomer,energy
CO[C@@]1(C)C[C@@H]([O-])CO1,0.0
CO[C@](C)([O-])C[C@@H]1CO1,11.6 ± 0.4
CO[C@@]1(C)C[C@@H](C[O-])O1,15.1 ± 0.4
CO[C@](C)(O)[CH-][C@@H]1CO1,43.2 ± 0.4
[CH2-][C@@](O)(C[C@@H]1CO1)OC,47.9 ± 0.4

---

isomer,energy
C[C@]1(N)PO[C@@H]1N,0.0
CC(N)(C=[NH2+])P[O-],3.0 ± 0.5
C[C@]1([NH3+])[P-]O[C@@H]1N,48.8 ± 0.5

---

isomer,energy
C=CC#CCOC(=O)C=C,0.0
C/C=C1/CC=C=C(C=O)O1,23.0 ± 0.4
C=CC12CC=C=C(CO1)O2,45.8 ± 0.4
C=C=C1CC=C=C(CO)O1,50.0 ± 0.4

---

isomer,energy
CC1CSCC=C1C=O,0.0
CC1CSC=C/C1=C\O,5.6 ± 0.6
CC1C[S+]=CC/C1=C\[O-],53.0 ± 2.1
C[C@H]1CS[C@H]2C=C1[C@@H]2O,59.0 ± 0.7